Easiest reactions found, calculated (gas phase, no zero-point energy; relative to separate molecules; ±4 kJ/mol)

# C=C/C=C\C(C)=O.Nc1ccccc1
→ CC(=O)[C@H]1C=CC[C@@H]2C=CC=C(N)[C@@H]21: barrier 160 kJ/mol   energy change -48 kJ/mol